Calculated reaction energies (gas phase, no zero-point energy; products apart; closed-shell steps only; machine-learned potential, ±0.7 kcal/mol)

reactant: CS[C:1](C=O)([PH2:2])[O:3]CCS
product: CS[C:1](C=O)=[PH:2].SCC[OH:3]
bonds: broken C1–O3, P2–H4; formed O3–H4
reaction energy: 8.5 kcal/mol

reactant: C[S:1][C:2](C=O)(OCCS)[PH2:3]
product: C[SH:1].O=C[C:2](OCCS)=[PH:3]
bonds: broken S1–C2, P3–H4; formed S1–H4
reaction energy: 14.3 kcal/mol

reactant: CS[C:1](OCCS)([PH2:2])[CH:3]=O
product: CS[C:1](OCCS)=[PH:2].O=[CH2:3]
bonds: broken C1–C3, P2–H4; formed C3–H4
reaction energy: 20.7 kcal/mol

reactant: CS[C:1](P)(OCC[SH:3])[CH:2]=O
product: CS[CH:1](P)OCC[S:3][CH:2]=O
bonds: broken C1–C2, S3–H4; formed C1–H4, C2–S3
reaction energy: -6.5 kcal/mol

reactant: CSC(P)(OC[CH2:3]S)[CH:1]=[O:2]
product: CS[C@]1(P)OC[C@@H:3](S)[C@@H:1]1[OH:2]
bonds: broken C3–H4; formed C1–C3, O2–H4
reaction energy: -8.6 kcal/mol

reactant: CCC1=[N:1][CH2:2]O/C1=N\C
product: CCc1c([N-]C)o[cH:2][nH+:1]1
bonds: broken C2–H3; formed N1–H3
reaction energy: 33.2 kcal/mol

reactant: C/N=C1\OC[N:2]=C1[CH2:1]C
product: C/N=C1\OC[NH:2]\C1=[CH:1]\C
bonds: broken C1–H3; formed N2–H3
reaction energy: 14.1 kcal/mol

reactant: CCC1=N[CH2:1][O:2]/[C:3]1=N\C
product: CCC(=N/[CH:1]=[O:2])/[CH:3]=N/C
bonds: broken C1–H4, O2–C3; formed C3–H4
reaction energy: 12.6 kcal/mol

reactant: CCC1=[N:1]CO/C1=N\[CH3:2]
product: CCC1=C(N=[CH2:2])OC[NH:1]1
bonds: broken C2–H3; formed N1–H3
reaction energy: 21.7 kcal/mol

reactant: C[C:3]1([CH2:2][CH3:1])CCCC(=O)C1=[O:4]
product: C[C:3]1=C([OH:4])C(=O)CCC1.[CH2:1]=[CH2:2]
bonds: broken C1–H5, C2–C3; formed O4–H5
reaction energy: 19.4 kcal/mol

reactant: CC[C:1]1(C)C(=[O:4])C(=O)C[CH2:3][CH2:2]1
product: CC/[C:1](C)=C(/C(=O)C[CH:3]=[CH2:2])[OH:4]
bonds: broken C1–C2, C3–H5; formed O4–H5
reaction energy: 22.5 kcal/mol

reactant: CCC1(C)C(=O)C(=O)[CH2:3][CH2:2][CH2:1]1
product: CCC(C)(C(=O)C(=O)[CH3:3])[CH:1]=[CH2:2]
bonds: broken C1–H4, C2–C3; formed C3–H4
reaction energy: 18.6 kcal/mol

reactant: CC(=O)[C:1]#C[C:2](C)(C)[SiH:3](C)C
product: CC(=O)[C:1](=C=[C:2](C)C)[SiH:3](C)C
bonds: broken C2–Si3; formed C1–Si3
reaction energy: -10.9 kcal/mol

reactant: CC(=O)[C:1]#C[C:2](C)(C)[SiH:3](C)[CH3:4]
product: CC(=O)[CH:1]=C=[C:2](C)C.C[SiH:3]=[CH2:4]
bonds: broken C2–Si3, C4–H5; formed C1–H5
reaction energy: 47.5 kcal/mol

reactant: C[SiH](C)C(C)(C)C#[C:3][C:2](=O)[CH3:1]
product: C[SiH](C)C(C)(C)C#[CH:3].O=[C:2]=[CH2:1]
bonds: broken C1–H4, C2–C3; formed C3–H4
reaction energy: 29.8 kcal/mol

reactant: C[SiH](C)C(C)(C)[C:3]#[C:2]C(=O)[CH3:1]
product: C[SiH](C)C(C)(C)/[CH:3]=[C:2]1\C(=O)[CH2:1]1
bonds: broken C1–H4; formed C1–C2, C3–H4
reaction energy: 21.0 kcal/mol

reactant: C=CC1=C(C#CC#N)[S:1][CH2:2]1
product: C=CC(C(C#CC#N)=[S:1])=[CH2:2]
bonds: broken S1–C2
reaction energy: 6.2 kcal/mol

reactant: N#C[C:2]#CC1=C(C=[CH2:1])CS1
product: N#C[C:2]1=C=C2SCC2=C[CH2:1]1
bonds: formed C1–C2
reaction energy: 14.6 kcal/mol

reactant: C/[N:1]=[C:2]1\CC[SiH](C[SH:3])O1
product: C[NH:1][C@:2]12CC[Si@H](C[S:3]1)O2
bonds: broken S3–H4; formed N1–H4, C2–S3
reaction energy: -2.8 kcal/mol

reactant: C/N=C1\CC[SiH:1]([CH2:2][SH:3])O1
product: C/N=C1\CC[SiH2:1]O1.[CH2:2]=[S:3]
bonds: broken Si1–C2, S3–H4; formed Si1–H4
reaction energy: 38.1 kcal/mol

reactant: C/N=C1\C[CH2:1][SiH:2]([CH2:3]S)O1
product: C/N=C(\C[CH3:1])O/[SiH:2]=[CH:3]/S
bonds: broken C1–Si2, C3–H4; formed C1–H4
reaction energy: 42.5 kcal/mol